Calculated reaction energies (gas phase, no zero-point energy; products apart; closed-shell steps only; ±0.9 kcal/mol)

{"reactant": "COc1ccc(C2CSCS2)cc1", "reactions_kcal_mol": [{"product": "COc1ccc(/C=C\\SCS)cc1", "reaction_energy": 17}, {"product": "C1SS1.C=Cc1ccc(OC)cc1", "reaction_energy": 34}, {"product": "COC1=CC/C(=C/CSC=S)C=C1", "reaction_energy": 38}, {"product": "C=O.c1ccc(C2CSCS2)cc1", "reaction_energy": 13, "type": "loss of formaldehyde"}]}